Computed reactions, easiest found (gas phase, electronic energies; relative to separate molecules; products apart, ions in contact; closed-shell steps only; from a machine-learned potential)

reactant: C[C@@H]1/C(=N\N)[C@@]1(C)CS
product: CC/C(=N\N)C1(C)CS1
barrier: 2.27 ± 0.03 eV
reaction energy: -1.05 ± 0.03 eV

reactant: C[C@@H]1/C(=N\N)[C@@]1(C)CS
product: CCC(C)(C#[N+][NH-])CS
barrier: 2.48 ± 0.03 eV
reaction energy: 0.14 ± 0.03 eV

reactant: O=NS[C@@H]1C[C@H]2C=C(OC2)O1
product: C=CSN=O.O=C1C=CCO1
barrier: 0.47 ± 0.04 eV
reaction energy: -2.25 ± 0.03 eV

reactant: O=NS[C@@H]1C[C@H]2C=C(OC2)O1
product: C1=CC2C=C(O1)OC2.ON=S
barrier: 2.37 ± 0.04 eV
reaction energy: 1.18 ± 0.03 eV

reactant: CSC1C=N1
product: CSCC#N
barrier: 1.54 ± 0.02 eV
reaction energy: -1.82 ± 0.02 eV

reactant: CSC1C=N1
product: [C-]#[N+]CSC
barrier: 1.76 ± 0.02 eV
reaction energy: -0.83 ± 0.02 eV

reactant: CSC1C=N1
product: C1=NC1.C=S
barrier: 2.03 ± 0.02 eV
reaction energy: 1.22 ± 0.02 eV

reactant: CSC1C=N1
product: CS[C]C=N
barrier: 2.06 ± 0.02 eV
reaction energy: 0.70 ± 0.02 eV

reactant: C=C1O[C@@H]2CC[C@H]1O2
product: O=CCCC1CC1=O
barrier: 2.17 ± 0.01 eV
reaction energy: 0.98 ± 0.01 eV

reactant: C=C1O[C@@H]2CC[C@H]1O2
product: C=C(O)C1CC=CO1
barrier: 2.29 ± 0.01 eV
reaction energy: 0.31 ± 0.01 eV

reactant: C=C1O[C@@H]2CC[C@H]1O2
product: CC(=O)C1CC=CO1
barrier: 2.76 ± 0.02 eV
reaction energy: -0.15 ± 0.01 eV

reactant: C=C1O[C@@H]2CC[C@H]1O2
product: C=C1OC=CCC1O
barrier: 3.08 ± 0.01 eV
reaction energy: 0.29 ± 0.01 eV

reactant: C=C1O[C@@H]2CC[C@H]1O2
product: C=C1O[C]CCC1O
barrier: 3.54 ± 0.02 eV
reaction energy: 2.46 ± 0.01 eV

reactant: C=C1O[C@@H]2CC[C@H]1O2
product: C[C@]12O[C@@H]3C[C@H]1[C@H]2O3
barrier: 3.69 ± 0.09 eV
reaction energy: 0.43 ± 0.01 eV

reactant: C=C1O[C@@H]2CC[C@H]1O2
product: C#C[C@H]1CC[C@@H](O)O1
barrier: 3.87 ± 0.02 eV
reaction energy: 0.92 ± 0.01 eV

reactant: CC(=S)OC1=CS1
product: Cc1oc([S-])c[s+]1
barrier: 0.18 ± 0.02 eV
reaction energy: -1.87 ± 0.02 eV

reactant: CC/N=C(/C#N)NN
product: C/C=N/C(=N)C#N.N
barrier: 2.62 ± 0.09 eV
reaction energy: -0.60 ± 0.02 eV

reactant: CC/N=C(/C#N)NN
product: C.C=N/C(C#N)=N/N
barrier: 2.67 ± 0.02 eV
reaction energy: 0.52 ± 0.02 eV

reactant: CC/N=C(/C#N)NN
product: C=C.N#CC(=N)NN
barrier: 2.99 ± 0.02 eV
reaction energy: 0.64 ± 0.02 eV

reactant: CC/N=C(/C#N)NN
product: C.C=N/C(C#N)=N\N
barrier: 3.58 ± 0.02 eV
reaction energy: 0.35 ± 0.02 eV

reactant: C[C@@]1(CCl)N=C[C@@H]1N=O
product: C/C(CCl)=N\C=C/N=O
barrier: 1.20 ± 0.03 eV
reaction energy: -0.47 ± 0.03 eV

reactant: C[C@@]1(CCl)N=C[C@@H]1N=O
product: C/C(CCl)=N/C=C/N=O
barrier: 1.24 ± 0.03 eV
reaction energy: -0.47 ± 0.03 eV

reactant: C[C@@]1(CCl)N=C[C@@H]1N=O
product: CC1(CCl)N=C/C1=N\O
barrier: 2.51 ± 0.03 eV
reaction energy: -0.69 ± 0.03 eV

reactant: C[C@@]1(CCl)N=C[C@@H]1N=O
product: C#N.C/C(=C/N=O)CCl
barrier: 2.52 ± 0.03 eV
reaction energy: -0.15 ± 0.03 eV

reactant: C[C@@]1(CCl)N=C[C@@H]1N=O
product: C[C@@]1(Cl)CN=C[C@@H]1N=O
barrier: 2.55 ± 0.03 eV
reaction energy: -0.91 ± 0.03 eV

reactant: NC1(F)C2=C1C2.O=C1CCC1O
product: O[C@@H]1CC[C@@]1(O)NC1(F)C2=C1C2
barrier: 1.43 ± 0.04 eV
reaction energy: -0.49 ± 0.04 eV

reactant: C[C@@H](Cl)[C@H]1C/C(=C/O)C=N1
product: C/C=C1\C/C(=C/O)C=N1.Cl
barrier: 2.45 ± 0.03 eV
reaction energy: 0.64 ± 0.03 eV

reactant: C[C@@H](Cl)[C@H]1C/C(=C/O)C=N1
product: C=CC1C/C(=C/O)C=N1.Cl
barrier: 2.67 ± 0.03 eV
reaction energy: 1.00 ± 0.03 eV

reactant: C[C@@H](Cl)[C@H]1C/C(=C/O)C=N1
product: CC(Cl)C1=NC=C(CO)C1
barrier: 3.27 ± 0.03 eV
reaction energy: 0.07 ± 0.03 eV

reactant: C[C@@H](Cl)[C@H]1C/C(=C/O)C=N1
product: C[C@@H](Cl)[C@H]1CC(C=O)=CN1
barrier: 3.42 ± 0.03 eV
reaction energy: -0.40 ± 0.03 eV

reactant: C=COCC1CCC1=C
product: C=C1CCC1=C.CC=O
barrier: 2.15 ± 0.02 eV
reaction energy: 0.24 ± 0.02 eV

reactant: C=COCC1CCC1=C
product: C1=C2CCCOCC2C1
barrier: 2.35 ± 0.02 eV
reaction energy: -0.48 ± 0.02 eV

reactant: C=COCC1CCC1=C
product: C1COCC2=C(C1)CC2
barrier: 2.47 ± 0.02 eV
reaction energy: -0.64 ± 0.02 eV

reactant: C=COCC1CCC1=C
product: C#CC(CC)COC=C
barrier: 4.48 ± 0.02 eV
reaction energy: 0.30 ± 0.02 eV

reactant: C=C=NCC(N)(O)CC
product: C=C=NCC(=O)CC.N
barrier: 1.83 ± 0.03 eV
reaction energy: 0.47 ± 0.03 eV

reactant: C=C=NCC(N)(O)CC
product: CCC1(N)CN=C(C)O1
barrier: 2.03 ± 0.03 eV
reaction energy: -1.45 ± 0.03 eV

reactant: C=C=NCC(N)(O)CC
product: C=CN=C.CCC(N)=O
barrier: 2.24 ± 0.03 eV
reaction energy: -0.17 ± 0.03 eV

reactant: C=C=NCC(N)(O)CC
product: C=C=NCC(=N)CC.O
barrier: 2.59 ± 0.03 eV
reaction energy: 0.61 ± 0.03 eV

reactant: COCOC=[NH2+]
product: C=O.C=O.C=[NH2+]
barrier: 2.34 ± 0.02 eV
reaction energy: 1.04 ± 0.02 eV

reactant: COCOC=[NH2+]
product: C=[O+]C.N=CO
barrier: 2.63 ± 0.02 eV
reaction energy: 1.70 ± 0.02 eV

reactant: COCOC=[NH2+]
product: C=O.COC=[NH2+]
barrier: 2.82 ± 0.02 eV
reaction energy: 0.13 ± 0.02 eV

reactant: COCOC=[NH2+]
product: [NH2+]=CCOCO
barrier: 4.24 ± 0.02 eV
reaction energy: 0.01 ± 0.02 eV